Calculated reactions, lowest barriers found (gas phase, electronic energies; reactants and products apart)

**C/C(S)=C(/O)S.C=CBC(P)S**

| product | barrier (kcal/mol) | reaction energy (kcal/mol) | kind |
|---|---|---|---|
| CC(=S)[C@](O)(S)[C@@H](C)B[C@@H](P)S | 8.3 ± 0.9 | -24.9 ± 0.8 | addition |
| C[C@](S)(CCB[C@H](P)S)C(O)=S | 12.9 ± 0.8 | -37.1 ± 0.8 | addition |


**COC(C)(O)CC(=O)O**

| product | barrier (kcal/mol) | reaction energy (kcal/mol) | kind |
|---|---|---|---|
| C=C(C)OC.O.O=C=O | 45.7 ± 0.4 | 14.2 ± 0.4 |  |
| CC(=O)CC(=O)O.CO | 48.4 ± 0.4 | 14.9 ± 0.4 | loss of methanol |
| COC1(C)CC(O)(O)O1 | 57.5 ± 0.4 | 23.7 ± 0.4 |  |
| COC1(C)CC(=O)O1.O | 61.8 ± 0.4 | 23.5 ± 0.4 | loss of water |
| CO/C(C)=C/C(=O)O.O | 63.7 ± 0.4 | 15.5 ± 0.4 | loss of water |
| CO/C(C)=C\C(=O)O.O | 67.9 ± 0.4 | 20.8 ± 0.4 | loss of water |
| C=C(CC(=O)O)OC.O | 70.5 ± 0.4 | 21.4 ± 0.4 | loss of water |
| C=C(O)CC(=O)O.CO | 72.8 ± 0.4 | 24.5 ± 0.4 | loss of methanol |
| COC(C)(C)O.O=C=O | 76.9 ± 0.4 | -3.1 ± 0.4 | loss of carbon dioxide |
| COC(C)(O)C=C(O)O | 77.5 ± 0.4 | 30.1 ± 0.4 | [1,3] hydrogen shift |
| C.COC(=O)CC(=O)O | 84.0 ± 0.4 | -0.1 ± 0.4 | loss of methane |
| CC1(O)CC(O)(O)CO1 | 89.5 ± 0.4 | 7.4 ± 0.4 |  |


**COC(C)(O)C(N)=O**

| product | barrier (kcal/mol) | reaction energy (kcal/mol) | kind |
|---|---|---|---|
| CO[C@]1(C)O[C@@]1(N)O | 41.6 ± 0.6 | 33.0 ± 0.6 |  |
| CC(=O)C(N)=O.CO | 45.0 ± 0.6 | 13.3 ± 0.6 | loss of methanol |
| COC(C)(O)C(=N)O | 51.5 ± 0.6 | 14.7 ± 0.6 | [1,3] hydrogen shift |
| C=C(O)C(N)=O.CO | 72.1 ± 0.6 | 21.5 ± 0.6 | loss of methanol |
| C.COC(=O)C(N)=O | 87.1 ± 0.6 | 2.1 ± 0.6 | loss of methane |


**CC[C@H](O)[C@@H](O)PS**

| product | barrier (kcal/mol) | reaction energy (kcal/mol) | kind |
|---|---|---|---|
| CCC(O)/C=P/S.O | 49.7 ± 0.6 | 10.5 ± 0.6 | loss of water |
| CC[C@H](O)[C@H](S)PO | 59.8 ± 0.6 | -4.7 ± 0.6 |  |
| CC/C=C(/O)PS.O | 70.0 ± 0.6 | 11.1 ± 0.6 | loss of water |
| C/C=C/C(O)PS.O | 71.5 ± 0.6 | 13.8 ± 0.6 | loss of water |
| CC/C(O)=C\PS.O | 76.4 ± 0.6 | 6.1 ± 0.6 | loss of water |